Calculated reactions, lowest barriers found (gas phase, electronic energies; products in contact; closed-shell steps only; from a machine-learned potential)

{"reactant": "COCCC([O-])(CC#N)OC", "reactions_kcal_mol": [{"product": "COCCC(=O)OC.[CH2-]C#N", "barrier": 17, "reaction_energy": 11, "error": 1, "type": "dissociation"}, {"product": "COCCC(O)([CH-]C#N)OC", "barrier": 34, "reaction_energy": 13, "error": 1, "type": "[1,3] hydrogen shift"}, {"product": "COC[CH-]C(O)(CC#N)OC", "barrier": 48, "reaction_energy": 31, "error": 1, "type": "[1,3] hydrogen shift"}]}

{"reactant": "COC([O-])(CF)CN(C)C", "reactions_kcal_mol": [{"product": "COC(O)([CH-]N(C)C)CF", "barrier": 47, "reaction_energy": 34, "error": 1, "type": "[1,3] hydrogen shift"}, {"product": "COC(O)([CH-]F)CN(C)C", "barrier": 51, "reaction_energy": 34, "error": 1, "type": "[1,3] hydrogen shift"}, {"product": "C=NC.COC(=O)CF.[CH3-]", "barrier": 68, "reaction_energy": 48, "error": 1}]}

{"reactant": "COC([O-])(CCC(C)=O)CC(F)F", "reactions_kcal_mol": [{"product": "C=C([O-])CCC(O)(CC(F)F)OC", "barrier": 13, "reaction_energy": 2, "error": 1, "type": "[1,6] hydrogen shift"}, {"product": "COC(O)(C/C=C(\\C)[O-])CC(F)F", "barrier": 19, "reaction_energy": 11, "error": 1, "type": "[1,4] hydrogen shift"}, {"product": "COC([O-])(/C=C\\F)CCC(C)=O.F", "barrier": 52, "reaction_energy": 9, "error": 1, "type": "loss of hydrogen fluoride"}, {"product": "COC(O)([CH-]CC(C)=O)CC(F)F", "barrier": 57, "reaction_energy": 44, "error": 1, "type": "[1,3] hydrogen shift"}, {"product": "COC(CC[C-]=O)(CC(F)F)OC", "barrier": 102, "reaction_energy": 62, "error": 1, "type": "[1,5] shift of a group"}]}

{"reactant": "COC([O-])(CC(C)=O)CC1CC1", "reactions_kcal_mol": [{"product": "C=C(C)[O-].COC(=O)CC1CC1", "barrier": 10, "reaction_energy": 0, "error": 1, "type": "dissociation"}, {"product": "COC(C)([O-])CC(=O)CC1CC1", "barrier": 13, "reaction_energy": 3, "error": 1, "type": "[1,3] shift of a group"}, {"product": "COC(O)(/C=C(\\C)[O-])CC1CC1", "barrier": 39, "reaction_energy": 9, "error": 1, "type": "[1,3] hydrogen shift"}, {"product": "COC(O)([CH-]C1CC1)CC(C)=O", "barrier": 49, "reaction_energy": 37, "error": 1, "type": "[1,3] hydrogen shift"}, {"product": "COC1(CC(C)=O)C[CH-]CCO1", "barrier": 65, "reaction_energy": 34, "error": 2, "type": "[1,4] shift of a group"}, {"product": "[CH2-]/C=C/CC(O)(CC(C)=O)OC", "barrier": 66, "reaction_energy": 14, "error": 1}]}

{"reactant": "CO[C@@]([O-])(Cc1cccs1)C[C@@H]1CO1", "reactions_kcal_mol": [{"product": "CO[C@@](O)(Cc1[c-]ccs1)C[C@@H]1CO1", "barrier": 26, "reaction_energy": 20, "error": 1, "type": "[1,5] hydrogen shift"}, {"product": "COC1(Cc2cccs2)C[CH-]OCO1", "barrier": 69, "reaction_energy": 32, "error": 1, "type": "[1,4] shift of a group"}, {"product": "CO[C@]1(C[C@@H]2CO2)CC2=C[CH-][C@@H](O1)S2", "barrier": 73, "reaction_energy": 56, "error": 1, "type": "ring closure (ring of 6)"}]}

{"reactant": "COC(C)([O-])CCO", "reactions_kcal_mol": [{"product": "[CH2-]C(O)(CCO)OC", "barrier": 48, "reaction_energy": 39, "error": 1, "type": "[1,3] hydrogen shift"}, {"product": "COC(C)(O)[CH-]CO", "barrier": 52, "reaction_energy": 36, "error": 1, "type": "[1,3] hydrogen shift"}, {"product": "COC1(C)CCO1.[OH-]", "barrier": 54, "reaction_energy": 38, "error": 1, "type": "loss of hydroxide"}, {"product": "C=O.COC(C)(C)[O-]", "barrier": 69, "reaction_energy": 21, "error": 1, "type": "loss of formaldehyde"}]}

{"reactant": "COC(C)([O-])CC(C)C", "reactions_kcal_mol": [{"product": "[CH2-]C(O)(CC(C)C)OC", "barrier": 46, "reaction_energy": 35, "error": 1, "type": "[1,3] hydrogen shift"}, {"product": "COC(C)(O)[CH-]C(C)C", "barrier": 47, "reaction_energy": 34, "error": 1, "type": "[1,3] hydrogen shift"}, {"product": "C=C(C)C.CO[C-](C)O", "barrier": 69, "reaction_energy": 64, "error": 1}, {"product": "CO[C@@]1(C)C[C@@H](C)O1.[CH3-]", "barrier": 79, "reaction_energy": 68, "error": 1}, {"product": "[CH2-]C(C)(OC)OC(C)C", "barrier": 90, "reaction_energy": 45, "error": 1, "type": "[1,3] shift of a group"}]}

{"reactant": "COCCC([O-])(CC1CCC1)OC", "reactions_kcal_mol": [{"product": "C=CC([O-])(CC1CCC1)OC.CO", "barrier": 61, "reaction_energy": 4, "error": 1, "type": "loss of methanol"}, {"product": "COCCC1(OC)C[CH-]CCCO1", "barrier": 77, "reaction_energy": 39, "error": 2, "type": "[1,4] shift of a group"}]}

{"reactant": "COC(C)([O-])Cc1cccs1", "reactions_kcal_mol": [{"product": "COC(C)=O.[CH2-]c1cccs1", "barrier": 18, "reaction_energy": 14, "error": 1, "type": "dissociation"}, {"product": "COC(C)(O)Cc1[c-]ccs1", "barrier": 19, "reaction_energy": 18, "error": 1, "type": "[1,5] hydrogen shift"}, {"product": "COC(C)(O)[CH-]c1cccs1", "barrier": 41, "reaction_energy": 16, "error": 1, "type": "[1,3] hydrogen shift"}, {"product": "[CH2-]C(O)(Cc1cccs1)OC", "barrier": 49, "reaction_energy": 36, "error": 1, "type": "[1,3] hydrogen shift"}, {"product": "C=C(C)OC.[O-]c1cccs1", "barrier": 60, "reaction_energy": 6, "error": 1}]}

{"reactant": "COC(C)([O-])CC(=O)O", "reactions_kcal_mol": [{"product": "C=C([O-])O.COC(C)=O", "barrier": 7, "reaction_energy": -1, "error": 1, "type": "dissociation"}, {"product": "COC(C)(O)/C=C(/[O-])O", "barrier": 34, "reaction_energy": 0, "error": 1, "type": "[1,3] hydrogen shift"}, {"product": "[CH2-]C(O)(CC(=O)O)OC", "barrier": 49, "reaction_energy": 37, "error": 1, "type": "[1,3] hydrogen shift"}, {"product": "COC1(C)CO1.O=[C-]O", "barrier": 64, "reaction_energy": 55, "error": 1}]}

{"reactant": "C=CCCC([O-])(CC(C)=O)OC", "reactions_kcal_mol": [{"product": "C=CCCC(O)(CC(=C)[O-])OC", "barrier": 13, "reaction_energy": -3, "error": 1, "type": "[1,5] hydrogen shift"}, {"product": "[CH2-]/C=C\\CC(O)(CC(C)=O)OC", "barrier": 23, "reaction_energy": 18, "error": 1, "type": "[1,4] hydrogen shift"}, {"product": "C=CCCC(O)(/C=C(\\C)[O-])OC", "barrier": 35, "reaction_energy": 7, "error": 1, "type": "[1,3] hydrogen shift"}, {"product": "C=CC[CH-]C(O)(CC(C)=O)OC", "barrier": 51, "reaction_energy": 39, "error": 1, "type": "[1,3] hydrogen shift"}, {"product": "C=COC(C[CH2-])(CC(C)=O)OC", "barrier": 63, "reaction_energy": 53, "error": 1, "type": "[1,4] shift of a group"}, {"product": "C=CCCC(C[C-]=O)(OC)OC", "barrier": 97, "reaction_energy": 54, "error": 1, "type": "[1,4] shift of a group"}]}

{"reactant": "COC(C)([O-])Cc1ccc(Cl)cc1", "reactions_kcal_mol": [{"product": "COC(C)=O.[CH2-]c1ccc(Cl)cc1", "barrier": 15, "reaction_energy": 11, "error": 1, "type": "dissociation"}, {"product": "COC(C)(O)Cc1[c-]cc(Cl)cc1", "barrier": 23, "reaction_energy": 23, "error": 1, "type": "[1,5] hydrogen shift"}, {"product": "COC(C)(O)[CH-]c1ccc(Cl)cc1", "barrier": 41, "reaction_energy": 13, "error": 1, "type": "[1,3] hydrogen shift"}, {"product": "[CH2-]C(O)(Cc1ccc(Cl)cc1)OC", "barrier": 48, "reaction_energy": 35, "error": 1, "type": "[1,3] hydrogen shift"}, {"product": "COC(C)(O)Cc1c[c-]c(Cl)cc1", "barrier": 72, "reaction_energy": 27, "error": 1, "type": "hydrogen shift"}, {"product": "COC1(C)C[C-]2C=CC(Cl)(C=C2)O1", "barrier": 76, "reaction_energy": 71, "error": 1, "type": "ring closure (ring of 7)"}]}